Lowest calculated barriers found (gas phase, no zero-point energy; relative to separate molecules; products apart, ions in contact)

Reactant: CSC(F)CN(C)C
Product: CS/C=C/N(C)C.F
Barrier: 54.2 ± 0.6 kcal/mol
Reaction energy: 7.5 ± 0.6 kcal/mol

Reactant: CSC(F)CN(C)C
Product: CS/C=C\N(C)C.F
Barrier: 56.6 ± 0.6 kcal/mol
Reaction energy: 11.0 ± 0.6 kcal/mol

Reactant: CSC(F)CN(C)C
Product: C[N+]1(C)CC1F.C[S-]
Barrier: 77.0 ± 0.6 kcal/mol
Reaction energy: 65.6 ± 0.6 kcal/mol


Reactant: FC([SiH3])P.O=C1CC(Br)C1
Product: F[C@H](P)[SiH2]O[C@@H]1C[C@H](Br)C1
Barrier: 33.8 ± 0.7 kcal/mol
Reaction energy: -41.6 ± 0.7 kcal/mol

Reactant: FC([SiH3])P.O=C1CC(Br)C1
Product: F[C@H]([SiH3])PO[C@@H]1C[C@H](Br)C1
Barrier: 57.7 ± 0.7 kcal/mol
Reaction energy: -18.8 ± 0.7 kcal/mol

Reactant: FC([SiH3])P.O=C1CC(Br)C1
Product: F/C=P/[SiH3].O[C@@H]1C[C@H](Br)C1
Barrier: 60.1 ± 0.7 kcal/mol
Reaction energy: 5.5 ± 0.7 kcal/mol

Reactant: FC([SiH3])P.O=C1CC(Br)C1
Product: C[C@H](Br)CC(=O)P[C@@H](F)[SiH3]
Barrier: 63.4 ± 0.7 kcal/mol
Reaction energy: -30.4 ± 0.7 kcal/mol

Reactant: FC([SiH3])P.O=C1CC(Br)C1
Product: C[C@H](Br)CC(=O)P[C@H](F)[SiH3]
Barrier: 64.9 ± 0.7 kcal/mol
Reaction energy: -30.3 ± 0.7 kcal/mol


Reactant: CC[C@H](P)[C@@H](C)Br
Product: Br.C=CC(P)CC
Barrier: 50.2 ± 0.5 kcal/mol
Reaction energy: 21.6 ± 0.6 kcal/mol

Reactant: CC[C@H](P)[C@@H](C)Br
Product: C/C=C\CC.PBr
Barrier: 66.3 ± 0.5 kcal/mol
Reaction energy: 11.1 ± 0.5 kcal/mol

Reactant: CC[C@H](P)[C@@H](C)Br
Product: CCC(P)CCBr
Barrier: 68.2 ± 0.6 kcal/mol
Reaction energy: 2.3 ± 0.5 kcal/mol

Reactant: CC[C@H](P)[C@@H](C)Br
Product: CC.CC(Br)C=P
Barrier: 86.3 ± 2.1 kcal/mol
Reaction energy: 21.0 ± 0.5 kcal/mol

Reactant: CC[C@H](P)[C@@H](C)Br
Product: CCBr.CCC=P
Barrier: 88.5 ± 0.5 kcal/mol
Reaction energy: 22.6 ± 0.5 kcal/mol